Lowest calculated barriers found (gas phase, no zero-point energy; reactants and products apart; closed-shell steps only; machine-learned potential)

CCN1C[C@H](S)S[C@@H]2C[C@@H]21

| product | barrier (kcal/mol) | reaction energy (kcal/mol) |
|---|---|---|
| CCN1CC([S-])[SH+]C2CC21 | 40.9 ± 0.7 | 38.1 ± 0.7 |
| C=C1CN(CC)CC(S)S1 | 63.5 ± 0.7 | -10.8 ± 0.7 |
| CC[NH+]1C[C-](S)SC2CC21 | 64.9 ± 0.7 | 54.5 ± 0.7 |
| C=C1CSC(S)CN1CC | 66.6 ± 2.1 | -13.0 ± 0.7 |

---

CCCOC1C=CO1

| product | barrier (kcal/mol) | reaction energy (kcal/mol) |
|---|---|---|
| CCCO/C=C/C=O | 13.0 ± 0.3 | -29.0 ± 0.3 |
| C#C.CCCOC=O | 53.4 ± 0.3 | -0.9 ± 0.3 |
| C1=COC1.CCC=O | 56.9 ± 0.3 | 11.1 ± 0.3 |

---

C=C=C(NN)S/N=C(/C)O

| product | barrier (kcal/mol) | reaction energy (kcal/mol) |
|---|---|---|
| C=C/C(=[NH+]/N)S/N=C(/C)[O-] | 18.9 ± 0.8 | -15.2 ± 0.7 |
| C=C/C(=N\N)SNC(C)=O | 44.0 ± 0.7 | -32.2 ± 0.7 |
| C=C1SN=C(C)OC1NN | 48.5 ± 0.8 | -26.6 ± 0.7 |

---

C=NC1(C)OC(=S)C(=N)S1

| product | barrier (kcal/mol) | reaction energy (kcal/mol) |
|---|---|---|
| CC1=NCNC(=S)C(=S)O1 | 43.5 ± 0.7 | -4.0 ± 0.7 |
| C=NC(=C)SC(=N)C(O)=S | 57.5 ± 0.8 | 13.0 ± 0.7 |
| CC12N=CSC(=C(N)S1)O2 | 82.0 ± 0.7 | 13.7 ± 0.7 |
| CC12OC3=C(NCN1S3)S2 | 82.9 ± 0.7 | 75.1 ± 0.7 |

---

C#CN1C=NN1.FC1(OCl)PS1

| product | barrier (kcal/mol) | reaction energy (kcal/mol) |
|---|---|---|
| C=C(N1C=NN1)P1SC1(F)OCl | 35.2 ± 0.9 | -51.1 ± 0.8 |

---

CNC(=C=C=O)NC=N

| product | barrier (kcal/mol) | reaction energy (kcal/mol) |
|---|---|---|
| C#N.CNC(=N)C=C=O | 38.2 ± 0.6 | 12.0 ± 0.6 |
| CN/C(C=C=O)=N\C=N | 48.2 ± 0.6 | 5.0 ± 0.6 |
| C/N=C(/C#CO)NC=N | 66.9 ± 0.6 | 39.1 ± 0.6 |
| C#N.CNC(N)=C=C=O | 76.4 ± 0.6 | 17.9 ± 0.6 |

---

C/C=C\C=N/O.N[C@]1(O)O[C@@H]1O

| product | barrier (kcal/mol) | reaction energy (kcal/mol) |
|---|---|---|
| C[C@H](C/C=N\O)O[C@@]1(N)O[C@@H]1O | 49.0 ± 0.8 | -12.8 ± 0.8 |
| CC[C@@H](/C=N\O)N[C@]1(O)O[C@@H]1O | 67.3 ± 0.8 | -15.0 ± 0.8 |

---

ClC1CC=CN1

| product | barrier (kcal/mol) | reaction energy (kcal/mol) |
|---|---|---|
| C1=CN=CC1.Cl | 22.5 ± 0.4 | 13.7 ± 0.4 |
| ClC1=[NH+][CH-]CC1 | 63.9 ± 0.5 | 35.7 ± 0.4 |
| ClC1C=CC=N1.[H][H] | 73.7 ± 0.4 | 33.2 ± 0.4 |

---

C/N=C1/[C@H](SS)O[C@@H](S)[C@@H]1Br

| product | barrier (kcal/mol) | reaction energy (kcal/mol) |
|---|---|---|
| C/N=C(\[C@@H](Br)C=S)[C@@H](O)SS | 39.3 ± 0.8 | 8.1 ± 0.8 |

---

C/C(=C/CO)CP

| product | barrier (kcal/mol) | reaction energy (kcal/mol) |
|---|---|---|
| CC(/C=C/O)CP | 57.2 ± 2.1 | -0.8 ± 0.5 |
| CC1(CCO)CP1 | 57.9 ± 2.1 | -2.6 ± 0.5 |
| C=C(C)/C=C\O.P | 61.0 ± 2.1 | 17.9 ± 0.5 |
| C=C/C(C)=C\P.O | 63.5 ± 0.5 | 8.6 ± 0.5 |
| C=CC(C)(O)CP | 67.1 ± 0.5 | -1.1 ± 0.5 |
| C[C@H](CP)[C@H]1CO1 | 75.1 ± 0.5 | 12.4 ± 0.5 |
| C=CC(=C)CP.O | 82.1 ± 0.5 | 9.6 ± 0.5 |

---

C=C(C)C(=O)C(N)O

| product | barrier (kcal/mol) | reaction energy (kcal/mol) |
|---|---|---|
| C=C(C)C(=O)C=O.N | 39.7 ± 0.6 | 16.6 ± 0.6 |
| C=C(C)[C@]1(O)O[C@H]1N | 50.6 ± 0.6 | 19.1 ± 0.6 |
| CC(C)=C=O.NC=O | 54.3 ± 0.6 | 8.2 ± 0.6 |
| C=C(C)C(=O)C=N.O | 60.2 ± 0.6 | 16.0 ± 0.6 |
| CC(C)=C=O.N=CO | 61.1 ± 0.6 | 19.0 ± 0.6 |
| C=C(C)[C@]1(O)N[C@@H]1O | 68.4 ± 0.6 | 25.1 ± 0.6 |
| C=C(C)/C(O)=C(/N)O | 76.6 ± 0.6 | 9.9 ± 0.6 |

---

CC(C)(F)C(=C=O)C(N)=S

| product | barrier (kcal/mol) | reaction energy (kcal/mol) |
|---|---|---|
| CC(C)(F)C1=C(N)SC1=O | 2.2 ± 0.7 | -0.1 ± 0.7 |
| CC(C)(F)C(=C=O)C(=N)S | 39.8 ± 0.7 | 14.2 ± 0.7 |
| CC(C)(F)C1C(=N)SC1=O | 64.5 ± 0.7 | -1.2 ± 0.7 |
| C=C(C)F.NC(S)=C=C=O | 65.9 ± 0.7 | 47.9 ± 0.7 |
| CC(C)(F)/C(C=O)=C1/NS1 | 69.9 ± 0.7 | 40.5 ± 0.7 |
| C[C@]1(F)CC(=O)[C@@H]1C(N)=S | 82.6 ± 0.7 | 2.8 ± 0.7 |